Isomers by computed energy, kcal/mol (electronic energies, gas phase; best shapes found; ±0.6 kcal/mol)

CCC1=CCCC12CS2  0.0
CCC1=C(SC)CC=C1  1.1
CCC1=CCC=C1SC  2.2
CCC1=CC=CC1SC  2.5

N#C/C(CF)=C(/S)Cl  0.0
N#C/C(=C\SCl)CF  2.0
N#C[C@]1(CF)S[C@@H]1Cl  2.4
N#CC(Cl)(C=S)CF  7.2
N#C[C-](CF)/[S+]=C\Cl  32.9